Easiest reactions found, calculated (gas phase, electronic energies; relative to separate molecules; products apart, ions in contact; closed-shell steps only; machine-learned potential)

{"reactant": "CNCCC(N)(O)C(C)C", "reactions_kcal_mol": [{"product": "CNCCC(=O)C(C)C.N", "reaction_energy": 7.5, "barrier": 38.3, "error": 0.7, "type": "loss of ammonia"}, {"product": "CNCCC(=N)C(C)C.O", "reaction_energy": 14.5, "barrier": 55.2, "error": 0.7, "type": "loss of water"}, {"product": "CNCCC(O)=C(C)C.N", "reaction_energy": 15.8, "barrier": 80.8, "error": 0.7, "type": "loss of ammonia"}, {"product": "CCC.CNCCC(=N)O", "reaction_energy": 11.1, "barrier": 97.6, "error": 0.7}, {"product": "CC(C)C(=N)O.CCNC", "reaction_energy": 10.8, "barrier": 98.2, "error": 0.7}, {"product": "C=NC.CC(C)C(C)(N)O", "reaction_energy": 20.7, "barrier": 110.3, "error": 0.7}]}


{"reactant": "CC[C@H](C)[C@H](C)C(C)(C)O", "reactions_kcal_mol": [{"product": "C=C(C)[C@@H](C)[C@@H](C)CC.O", "reaction_energy": 13.8, "barrier": 68.1, "error": 0.4, "type": "loss of water"}, {"product": "CCC(C)C(C)=C(C)C.O", "reaction_energy": 11.8, "barrier": 68.4, "error": 0.4, "type": "loss of water"}]}


{"reactant": "O=C1COBCS1", "reactions_kcal_mol": [{"product": "O=CCOB1CS1", "reaction_energy": 12.3, "barrier": 54.5, "error": 0.5}, {"product": "B1OCC2(CS2)O1", "reaction_energy": -13.1, "barrier": 56.8, "error": 0.5}, {"product": "CB1OCC(=O)S1", "reaction_energy": -32.0, "barrier": 58.3, "error": 0.5}, {"product": "O=C1COBSC1", "reaction_energy": -9.5, "barrier": 64.2, "error": 0.6}, {"product": "O=CSCB1CO1", "reaction_energy": 32.4, "barrier": 65.8, "error": 0.5}, {"product": "OC1=COBCS1", "reaction_energy": 15.3, "barrier": 67.6, "error": 0.5, "type": "[1,3] hydrogen shift"}, {"product": "O=CCOBC=S", "reaction_energy": 32.1, "barrier": 69.8, "error": 0.6}, {"product": "O=C=COBCS", "reaction_energy": 38.7, "barrier": 73.8, "error": 0.5}, {"product": "OC12CO[B-]13C[S+]32", "reaction_energy": 38.1, "barrier": 108.0, "error": 0.5}]}


{"reactant": "CN([C@H](N)S)[Si@@H](C)O", "reactions_kcal_mol": [{"product": "CN([C@H]([NH3+])[S-])[Si@@H](C)O", "reaction_energy": 14.3, "barrier": 32.9, "error": 0.6, "type": "[1,3] hydrogen shift"}]}


{"reactant": "C=C=C(C)C(C)(Br)C=C", "reactions_kcal_mol": [{"product": "C=C1CC(Br)C(C)=C1C", "reaction_energy": -39.8, "barrier": 36.1, "error": 0.7}, {"product": "C=CC(=C)Br.CC#CC", "reaction_energy": 20.7, "barrier": 61.6, "error": 0.6}, {"product": "C#C[C@]1(C)[C@@H](C)[C@@]1(C)Br", "reaction_energy": 6.7, "barrier": 65.2, "error": 0.7}, {"product": "C#C.C=C/C(C)=C(/C)Br", "reaction_energy": 25.9, "barrier": 69.1, "error": 0.6, "type": "loss of acetylene"}]}


{"reactant": "CC(=O)SN.NC=C=C(F)Br", "reactions_kcal_mol": [{"product": "C=C(OC(N)/C=C(\\F)Br)SN", "reaction_energy": -8.9, "barrier": 29.7, "error": 0.8, "type": "addition"}, {"product": "CC(=O)[S-].N/C(C=[NH2+])=C(\\F)Br", "reaction_energy": 10.1, "barrier": 40.8, "error": 4.9, "type": "substitution at nitrogen"}]}


{"reactant": "C=C1CC(F)=CC1(O)CC", "reactions_kcal_mol": [{"product": "C=C.C=C1CC(F)C=C1O", "reaction_energy": 20.9, "barrier": 65.2, "error": 0.7, "type": "loss of ethylene"}, {"product": "CCC1(C)CC(F)=CC1=O", "reaction_energy": -20.0, "barrier": 73.3, "error": 0.7}, {"product": "C=C1C[C@H](F)[C@H]2O[C@@]12CC", "reaction_energy": 8.9, "barrier": 80.5, "error": 0.7}, {"product": "C=C(F)CC(=C)C(=O)CC", "reaction_energy": 2.0, "barrier": 81.8, "error": 0.7}, {"product": "C=C1CC(F)=CC1=O.CC", "reaction_energy": 4.7, "barrier": 86.5, "error": 0.7, "type": "loss of ethane"}, {"product": "CC[C@]1(O)[C@@H]2C(F)=C[C@@]21C", "reaction_energy": 40.7, "barrier": 104.5, "error": 0.7}]}


{"reactant": "C=C(CCC)/C(C)=C(\\N)O", "reactions_kcal_mol": [{"product": "CCC/C(C)=C(\\C)C(=N)O", "reaction_energy": -11.8, "barrier": 25.5, "error": 0.7, "type": "[1,5] hydrogen shift"}, {"product": "C=C(CCC)/C(C)=C(\\[NH3+])[O-]", "reaction_energy": 19.9, "barrier": 38.4, "error": 0.7, "type": "[1,3] hydrogen shift"}, {"product": "CCC/C(C)=C(/C)C(N)=O", "reaction_energy": -21.9, "barrier": 62.5, "error": 0.7}, {"product": "C=C=C(C)C(=N)O.CCC", "reaction_energy": 22.6, "barrier": 77.0, "error": 0.7}]}


{"reactant": "CC#CCC(=O)CC", "reactions_kcal_mol": [{"product": "CCc1ccc(C)o1", "reaction_energy": -29.5, "barrier": 60.2, "error": 0.3}, {"product": "CCC1C=C=C(C)O1", "reaction_energy": 37.3, "barrier": 65.7, "error": 0.3}]}


{"reactant": "CCC(=S)N=C=C=N", "reactions_kcal_mol": [{"product": "CC=C=S.N#CC=N", "reaction_energy": -13.8, "barrier": 37.3, "error": 0.6}, {"product": "C=C.N=C=CN=C=S", "reaction_energy": -6.0, "barrier": 38.8, "error": 0.6, "type": "loss of ethylene"}]}


{"reactant": "CCC(C)(C)Cc1ccccc1", "reactions_kcal_mol": [{"product": "CCC1(C)C[C@H]2C=CC=C[C@@H]2C1", "reaction_energy": 23.3, "barrier": 124.8, "error": 0.6}]}


{"reactant": "C=N[C@]1(F)O[C@H](C)B(C)[C@H]1O", "reactions_kcal_mol": [{"product": "C/N=C(\\F)OC(C)B(C)C=O", "reaction_energy": 13.1, "barrier": 49.4, "error": 0.8}, {"product": "C=CB(C)[C@@H](O)[C@](O)(F)N=C", "reaction_energy": 5.1, "barrier": 63.1, "error": 0.8}, {"product": "C=N[C@@](F)(C=O)O[C@H](C)BC", "reaction_energy": 23.1, "barrier": 79.4, "error": 0.8}]}